Computed reactions, easiest found (gas phase, no zero-point energy; relative to separate molecules; products apart, ions in contact; machine-learned potential)

C1CN1.[N-]=[N+]=N

| product | barrier (kcal/mol) | reaction energy (kcal/mol) |
|---|---|---|
| N=N[N-][NH+]1CC1 | 45.1 ± 0.4 | 26.2 ± 0.5 |
| N=[N+]=NCC[NH-] | 66.3 ± 2.1 | 44.5 ± 2.0 |
| C=CN[N+](=N)[NH-] | 79.3 ± 0.4 | 11.4 ± 0.4 |

---

[N-]=[N+]=N.c1ccc(C2CN2)cc1

| product | barrier (kcal/mol) | reaction energy (kcal/mol) |
|---|---|---|
| C1=C[C@@H]2NN=N[C@@H]2C([C@@H]2CN2)=C1 | 36.2 ± 0.9 | 8.1 ± 0.9 |
| [N-]=[N+]=N[C@@H]1C=CC=C([C@H]2CN2)C1 | 40.8 ± 0.9 | 13.8 ± 0.9 |
| C=NN=N.N=Cc1ccccc1 | 49.7 ± 0.8 | 2.8 ± 0.9 |

---

N#CCC1CN1.[N-]=[N+]=N

| product | barrier (kcal/mol) | reaction energy (kcal/mol) |
|---|---|---|
| [N-]=[N+]=NC(=N)CC1CN1 | 24.3 ± 0.6 | -9.1 ± 0.6 |
| N#CCC1C[NH+]1[NH-].N#N | 37.0 ± 0.6 | -5.0 ± 0.6 |
| N#CCC(C[NH-])N=[N+]=N | 54.6 ± 2.1 | 48.2 ± 2.1 |
| N#CCC1CN=[N+]([NH-])N1 | 76.8 ± 2.2 | -4.7 ± 0.6 |

---

Br.C#CCC1CN1

| product | barrier (kcal/mol) | reaction energy (kcal/mol) |
|---|---|---|
| C=C(Br)CC1CN1 | 32.7 ± 0.5 | -32.3 ± 0.5 |

---

Br.O=CC1CN1

| product | barrier (kcal/mol) | reaction energy (kcal/mol) |
|---|---|---|
| O[C@@H](Br)[C@@H]1CN1 | 22.3 ± 0.4 | -14.1 ± 0.5 |
| O/C=C\NCBr | 62.6 ± 0.4 | -21.7 ± 0.5 |

---

Br.CSC1CN1

| product | barrier (kcal/mol) | reaction energy (kcal/mol) |
|---|---|---|
| C/[NH+]=C/SC.[Br-] | 29.3 ± 0.4 | -18.5 ± 0.4 |
| CSCNCBr | 46.0 ± 0.4 | -29.6 ± 0.5 |
| BrC1CN1.CS | 47.2 ± 0.4 | 5.5 ± 0.5 |

---

Br.NCC1CN1

| product | barrier (kcal/mol) | reaction energy (kcal/mol) |
|---|---|---|
| CNC(Br)CN | 29.6 ± 0.5 | -33.7 ± 0.5 |

---

Br.FC(F)(F)c1ccc(C2CN2)cc1

| product | barrier (kcal/mol) | reaction energy (kcal/mol) |
|---|---|---|
| FC(F)(F)C1=CC=C([C@@H]2CN2)[C@H](Br)C1 | 44.3 ± 1.0 | 9.9 ± 1.0 |
| FC(F)(F)[C@]1(Br)C=C[C@H]([C@@H]2CN2)C=C1 | 46.4 ± 1.1 | 17.4 ± 1.0 |
| FC(F)(F)C1=CC=C([C@@H]2CN2)C[C@@H]1Br | 47.0 ± 1.0 | 11.4 ± 1.0 |
| FC(F)(F)C1=CC=C([C@@H]2CN2)[C@@H](Br)C1 | 47.7 ± 1.0 | 10.8 ± 1.0 |
| FC(F)(F)C1=C[C@@H](Br)[C@H]([C@H]2CN2)C=C1 | 49.2 ± 1.0 | 14.0 ± 1.0 |

---

Br.CC(=O)CC1CN1

| product | barrier (kcal/mol) | reaction energy (kcal/mol) |
|---|---|---|
| C[C@@](O)(Br)C[C@@H]1CN1 | 14.9 ± 0.6 | -10.6 ± 0.6 |
| CNC(Br)CC(C)=O | 43.3 ± 0.6 | -32.7 ± 0.6 |

---

Br.c1ccc(OC2CN2)cc1

| product | barrier (kcal/mol) | reaction energy (kcal/mol) |
|---|---|---|
| Br[C@@]1(O[C@@H]2CN2)C=CC=CC1 | 34.6 ± 0.8 | 14.0 ± 0.9 |
| Br[C@@H]1C=C(O[C@@H]2CN2)C=CC1 | 36.5 ± 0.9 | 10.5 ± 0.9 |
| Br[C@@H]1C=CCC=C1O[C@H]1CN1 | 41.0 ± 0.9 | 13.6 ± 0.8 |
| Br[C@@H]1CC=CC=C1O[C@@H]1CN1 | 42.9 ± 0.8 | 10.9 ± 0.8 |

---

Cl.Nc1ccc(C2CN2)cc1

| product | barrier (kcal/mol) | reaction energy (kcal/mol) |
|---|---|---|
| N[C@@]1(Cl)C=CC([C@H]2CN2)=CC1 | 30.6 ± 0.8 | 14.8 ± 0.8 |
| NC1=C[C@@H](Cl)[C@H]([C@H]2CN2)C=C1 | 38.4 ± 0.8 | 15.4 ± 0.8 |
| NC1=CC=C([C@@H]2CN2)C[C@H]1Cl | 43.8 ± 0.8 | 11.8 ± 0.8 |
| NC1=CC[C@@](Cl)([C@H]2CN2)C=C1 | 45.5 ± 0.8 | 14.7 ± 0.8 |
| NC1=CC=C([C@@H]2CN2)C[C@@H]1Cl | 47.4 ± 0.8 | 13.2 ± 0.8 |
| NC1=CC[C@@](Cl)([C@@H]2CN2)C=C1 | 47.8 ± 0.9 | 15.2 ± 0.8 |
| N[C@@H]1C=CC([C@@H]2CN2)=C[C@H]1Cl | 55.6 ± 0.8 | 19.9 ± 0.8 |
| NCC(Cl)c1ccc(N)cc1 | 58.6 ± 0.8 | -29.6 ± 0.8 |

---

CC(=O)CC1CN1.Cl

| product | barrier (kcal/mol) | reaction energy (kcal/mol) |
|---|---|---|
| C[C@@](O)(Cl)C[C@@H]1CN1 | 25.1 ± 0.6 | -8.0 ± 0.6 |
| C[C@@](O)(Cl)C[C@H]1CN1 | 25.4 ± 0.6 | -8.9 ± 0.6 |
| CNC(Cl)CC(C)=O | 35.9 ± 0.6 | -29.3 ± 0.6 |
| CC(=O)Cl.CC1CN1 | 57.5 ± 0.6 | -0.3 ± 0.6 |